Computed reactions, easiest found (gas phase, electronic energies; products apart)

Reactant: CB(CO)OC[SiH2]CF
Product: CB(CO)OC[SiH](C)F
Reaction energy: -267 ± 3 kJ/mol
Barrier: 224 ± 3 kJ/mol

Reactant: CB(CO)OC[SiH2]CF
Product: CB(CO)OCC[SiH2]F
Reaction energy: -237 ± 3 kJ/mol
Barrier: 226 ± 3 kJ/mol

Reactant: CB(CO)OC[SiH2]CF
Product: CB(CO)O[SiH](C)CF
Reaction energy: -223 ± 3 kJ/mol
Barrier: 260 ± 3 kJ/mol

Reactant: CB(CO)OC[SiH2]CF
Product: CB(CO)O[SiH2]CCF
Reaction energy: -197 ± 3 kJ/mol
Barrier: 265 ± 3 kJ/mol

Reactant: CB(CO)OC[SiH2]CF
Product: C=[SiH]COB(C)CO.F
Reaction energy: 107 ± 3 kJ/mol
Barrier: 306 ± 3 kJ/mol

Reactant: CB(CO)OC[SiH2]CF
Product: C=O.CBOC[SiH2]CF
Reaction energy: 99 ± 3 kJ/mol
Barrier: 378 ± 3 kJ/mol

Reactant: O=C=C(F)S
Product: [O-]C(F)=C=[SH+]
Reaction energy: 60 ± 1 kJ/mol
Barrier: 151 ± 2 kJ/mol

Reactant: O=C=C(F)S
Product: O=C1SC1F
Reaction energy: -45 ± 1 kJ/mol
Barrier: 182 ± 1 kJ/mol

Reactant: O=C=C(F)S
Product: [OH+]=C=C(F)[S-]
Reaction energy: 141 ± 2 kJ/mol
Barrier: 211 ± 9 kJ/mol

Reactant: O=C=C(F)S
Product: O=CC(F)=S
Reaction energy: -65 ± 1 kJ/mol
Barrier: 217 ± 9 kJ/mol